Isomers by computed energy, kJ/mol (gas phase, no zero-point energy; best shapes found; ±3 kJ/mol)

isomer,energy
CCC(F)(CC)OC=O,0
CCC1(F)CCOCO1,43
C=CC(F)(CC)OCO,105
CC/C(F)=C/COCO,134